Easiest reactions found, calculated (electronic energies, gas phase; products apart; machine-learned potential)

Reactant: NC[C@H]1N[C@@H]1c1cccs1
Product: NC[CH-]/[NH+]=C/c1cccs1
Barrier: 39.6 ± 0.7 kcal/mol
Reaction energy: 15.2 ± 0.7 kcal/mol

Reactant: NC[C@H]1N[C@@H]1c1cccs1
Product: N=C(CN)Cc1cccs1
Barrier: 57.4 ± 2.1 kcal/mol
Reaction energy: -18.1 ± 0.7 kcal/mol

Reactant: C=C(O)C(CCC)P(C)N
Product: CCC/C=C(\C)O.CP=N
Barrier: 32.2 ± 0.7 kcal/mol
Reaction energy: 30.8 ± 0.7 kcal/mol

Reactant: C=C(O)C(CCC)P(C)N
Product: CCCC(C(C)=O)P(C)N
Barrier: 55.1 ± 0.7 kcal/mol
Reaction energy: -12.2 ± 0.7 kcal/mol

Reactant: C=C(O)C(CCC)P(C)N
Product: C=C(O)CCCC.CP=N
Barrier: 86.9 ± 0.7 kcal/mol
Reaction energy: 30.9 ± 0.7 kcal/mol

Reactant: C=C(O)C(CCC)P(C)N
Product: C.C=C(O)/C(CCC)=P/N
Barrier: 92.7 ± 0.7 kcal/mol
Reaction energy: 19.5 ± 0.7 kcal/mol